Calculated reactions (gas phase, no zero-point energy; relative to separate molecules; ±2 kJ/mol)

product, barrier (kJ/mol)

From CC1=C(S)SC1.O=CC1=CCS1
C[C@]1([C@]2(C=O)CCS2)CSC1=S	41  (addition)
CC1(OCC2=CCS2)CSC1=S	127  (addition)


From NPC([SiH3])(C=O)CF
C=C(C=O)PN.F[SiH3]	134
N=PC([SiH3])(CO)CF	171
O[C@H]1NP[C@@]1([SiH3])CF	216